[1,4] hydrogen shift: 12 computed examples (electronic energies, gas phase; closed-shell steps only; from a machine-learned potential)

barrier, reaction energy in kJ/mol
CC(C)=N/N=C(\C)Cl>>C=C(C)[N-]/[NH+]=C(\C)Cl  179 ± 2  120 ± 2
C=C=C(CCC)SN>>C=C[C-](CCC)[S+]=N  165 ± 2  7 ± 2
C/C(CN)=C(/C=N)[SiH2]Br>>C/C(CN)=C(/C=[NH2+])[SiH-]Br  168 ± 3  116 ± 3
N=C1CCC(Br)C1=N>>[NH-]C1=C(Br)CCC1=[NH2+]  358 ± 2  91 ± 2
CCSCC(=C=O)N=O>>CC/[S+]=C\C(=C=O)[N-]O  163 ± 3  125 ± 9
BC(=C)SC>>[BH2-]=C(C)[S+]=C  297 ± 9  57 ± 2
N#CCC(=O)C(=O)CN>>N#CC/C(O)=C(\[O-])C=[NH2+]  217 ± 3  85 ± 3
CC(=O)NCC(=O)C(=O)CO>>CC(=O)/[NH+]=C\C([O-])=C(/O)CO  240 ± 3  157 ± 9
SCC(Cl)/N=N/S>>[S-]CC(Cl)/[NH+]=N/S  166 ± 2  159 ± 2
NC(N)=C(N)N>>N=C(N)[C-](N)[NH3+]  135 ± 2  129 ± 2
C=C(C(=O)C(C)O)N(N)C=O>>C/C(=C(\[O-])C(C)O)[N+](=N)C=O  324 ± 4  101 ± 3
OC(Br)=C=S>>[O-]C(Br)=C=[SH+]  177 ± 9  54 ± 2